Isomers, calculated energies in kcal/mol (electronic energies, gas phase; best shapes found; from a machine-learned potential, ±0.8 kcal/mol)

isomer,energy
CS(=O)NC(=S)Nc1cccs1,0.0
C[S+](O)/N=C(\[S-])Nc1cccs1,3.2
CS(=O)N/C(S)=N\c1cccs1,10.0
C[S+](O)N/C([S-])=N/c1cccs1,25.2
CS(=O)/N=C(\[S-])[NH2+]c1cccs1,27.9
C[S+]1N=C([S-])NC2SC=CC2O1,28.3
C[S+](O)N/C([S-])=N\c1cccs1,38.3